Lowest calculated barriers found (gas phase, no zero-point energy; products apart; machine-learned potential)

C/C=C/N=C=CF

| product | barrier (kcal/mol) | reaction energy (kcal/mol) |
|---|---|---|
| CC1C=N/C1=C\F | 34.6 ± 0.5 | -5.3 ± 0.5 |
| C#CC.N#CCF | 51.7 ± 0.5 | +3.9 ± 0.5 |
| C#C/N=C\C(C)F | 75.3 ± 0.5 | +0.3 ± 0.5 |
| CC/C=N/C#CF | 86.8 ± 0.5 | +19.1 ± 0.5 |

---

C[C@@H]1CC[C@@]1(N)CCl

| product | barrier (kcal/mol) | reaction energy (kcal/mol) |
|---|---|---|
| CC1CCC(=N)C1.Cl | 42.8 ± 0.6 | -7.6 ± 0.6 |
| CC1CC=C1CCl.N | 74.6 ± 0.6 | +20.5 ± 0.6 |
| CCC(C)/C(N)=C/Cl | 80.0 ± 2.1 | -8.5 ± 0.6 |

---

CC(=O)CC1=CCCC1Cl

| product | barrier (kcal/mol) | reaction energy (kcal/mol) |
|---|---|---|
| CC(=O)CC1=CCC=C1.Cl | 40.4 ± 0.7 | +16.8 ± 0.7 |
| C[C@@]1(O)CC2=C(Cl)CC[C@@H]21 | 66.9 ± 0.7 | +29.8 ± 0.7 |
| C=C(O)CC1=CCCC1Cl | 69.2 ± 0.7 | +12.3 ± 0.7 |
| C=C/C(CC(C)=O)=C(\C)Cl | 92.6 ± 0.7 | +15.6 ± 0.7 |

---

C/C(P)=C/C=O

| product | barrier (kcal/mol) | reaction energy (kcal/mol) |
|---|---|---|
| CC(=P)/C=C\O | 19.9 ± 0.4 | +3.2 ± 0.4 |
| CC1C=COP1 | 42.2 ± 0.4 | -15.6 ± 0.4 |
| CC(=P)/C=C/O | 63.8 ± 0.4 | +4.1 ± 0.4 |
| CC(=P)C1CO1 | 64.3 ± 2.1 | +23.8 ± 0.4 |
| CC(=P)CC=O | 70.3 ± 0.4 | +2.2 ± 0.4 |
| CC(P)=C=CO | 71.9 ± 0.4 | +24.5 ± 0.4 |